Isomers, calculated energies in kcal/mol (gas phase, no zero-point energy; best shapes found; ±0.8 kcal/mol)

CC(Cl)ON(Cl)SN(N)C=O  0.0
C[C@H](Cl)ON(Cl)SN1N[C@H]1O  33.1
CC(Cl)ON(Cl)S/[N+]([NH-])=C/O  36.5